Computed reactions, easiest found (electronic energies, gas phase; reactants and products apart; closed-shell steps only)

From CC(C=O)C(=S)C=S

| product | reaction energy (kcal/mol) | barrier (kcal/mol) |
|---|---|---|
| C/C=C(\S)C=S.[C-]#[O+] | -2 ± 1 | 32 ± 1 |
| C/C=C(/S)C=S.[C-]#[O+] | -1 ± 1 | 35 ± 1 |
| CC1=COC(S)C1=S | -12 ± 1 | 35 ± 1 |
| CC1[C-]2C3SC1O[S+]23 | 37 ± 1 | 40 ± 1 |
| C/C(C=O)=C(/S)C=S | -4 ± 1 | 50 ± 1 |
| C/C=C\OSC=C=S | 29 ± 1 | 51 ± 1 |
| C[C@H]1C2=CSO[C@@H]1S2 | 52 ± 1 | 54 ± 1 |

From B/C(=C/S)C(N)=O

| product | reaction energy (kcal/mol) | barrier (kcal/mol) |
|---|---|---|
| B/C(C=S)=C(\N)O | -2 ± 1 | 2 ± 1 |
| B/C(=C/S)C(=N)O | 16 ± 1 | 46 ± 1 |
| B/C=C/S.N=C=O | 23 ± 1 | 83 ± 1 |

From O=CC/C=[O+]\[B-](F)(F)F

| product | reaction energy (kcal/mol) | barrier (kcal/mol) |
|---|---|---|
| F.O=C/C=C/OB(F)F | 17 ± 1 | 32 ± 1 |
| FB(F)F.O=C/C=C/O | 10 ± 1 | 67 ± 1 |
| FC1CC=[O+][B-](F)(F)O1 | 4 ± 1 | 70 ± 1 |

From C=C=C(CC(C)(N)CO)NO

| product | reaction energy (kcal/mol) | barrier (kcal/mol) |
|---|---|---|
| C=C/C(CC(C)(N)CO)=[NH+]\[O-] | -20 ± 1 | 25 ± 1 |
| C#CC(=N)CC(C)(N)CO.O | -28 ± 1 | 53 ± 2 |
| C=C(N)CO.C=CC(=C)NO | 6 ± 1 | 55 ± 1 |
| C=C=C(CC(C)N)NO.C=O | 23 ± 1 | 99 ± 1 |

From C=C(C)C(N)=S.Cc1ososc1C

| product | reaction energy (kcal/mol) | barrier (kcal/mol) |
|---|---|---|
| C=C1SOSOC1(C)C(C)(C)C(N)=S | -16 ± 1 | 33 ± 1 |
| C=C(C)[C@@](N)(S)[C@@]1(C)SOSOC1=C | 7 ± 1 | 39 ± 1 |
| C/C(CCc1ososc1C)=C(\N)S | -6 ± 1 | 53 ± 1 |

From CSC(C)(N=N)OC(C)=O

| product | reaction energy (kcal/mol) | barrier (kcal/mol) |
|---|---|---|
| C=S.CC(=O)O/C(C)=N\N | 17 ± 1 | 33 ± 1 |
| CC(=O)O.C[C]SC.N#N | 5 ± 1 | 47 ± 1 |
| CS[C@]1(C)N=N[C@](C)(O)O1 | -6 ± 1 | 48 ± 1 |
| CS/C(C)=N/NOC(C)=O | 22 ± 1 | 48 ± 1 |

From F/C(Cl)=C1\CP1.OCC[SiH3]

| product | reaction energy (kcal/mol) | barrier (kcal/mol) |
|---|---|---|
| F[C@](Cl)(OCC[SiH3])[C@@H]1CP1 | -39 ± 1 | 46 ± 1 |
| OCC[SiH2][C@]1([C@H](F)Cl)CP1 | -46 ± 1 | 51 ± 1 |
| F[C@H](Cl)[C@@]1(OCC[SiH3])CP1 | -26 ± 1 | 55 ± 1 |
| F/C=C1\CP1.OCC[SiH2]Cl | -40 ± 1 | 57 ± 1 |
| OCC[SiH2][C@](F)(Cl)[C@@H]1CP1 | -40 ± 1 | 58 ± 1 |

From COC(=C=NN)CC=O

| product | reaction energy (kcal/mol) | barrier (kcal/mol) |
|---|---|---|
| C=C(C#N)OC.NC=O | -44 ± 1 | 46 ± 1 |
| COC(=C=[NH+]N)/C=C\[O-] | 13 ± 1 | 46 ± 1 |
| CO/C(=C\N=N)CC=O | -13 ± 1 | 50 ± 1 |
| C/C(=N\N)C(=O)CC=O | -44 ± 1 | 59 ± 1 |
| C=O.NNC#CCC=O | 25 ± 1 | 61 ± 1 |
| CO/C=C/C=O.[C-]#[N+]N | 14 ± 1 | 65 ± 1 |
| COC(=C=NN)/C=C/O | 7 ± 1 | 67 ± 1 |
| COC1C=CO/C1=N/N | -20 ± 1 | 69 ± 1 |